Addition: 25 computed examples (electronic energies, gas phase; relative to separate molecules; closed-shell steps only)

barrier, reaction energy in kJ/mol
O=CCCl.O=CO → O=COC(O)CCl: 40 ± 2, -60 ± 2
BO.C=CCC=O → CC(BO)CC=O: 63 ± 2, -152 ± 2
BO.CC(=O)Cl → CC(Cl)OBO: 74 ± 2, -186 ± 2
C=[O+][O-].CC=O → O=CCCOO: 84 ± 1, -213 ± 1
CC(=O)C=O.N → CC(=O)C(N)O: 101 ± 2, -67 ± 2
C#COCBO.C/C(C=S)=N\S → C=C(OCBO)C(C)(C=S)N=S: 120 ± 4, -83 ± 9
C1=CCC=C1.C=CCC=O → CC(CC=O)C1C=CC=C1: 128 ± 2, -108 ± 2
C1=CCC=C1.C=CCC=O → C=C/C=C\OC1C=CCC1: 131 ± 2, -35 ± 2
CC1C=CC1=N.N=C(O)C(=O)S → CC1=C[C@H]([C@](N)(O)C(=O)S)C1=N: 145 ± 4, -86 ± 4
CS.O=CCC1CC1 → CSC(O)CC1CC1: 147 ± 2, -66 ± 2
CC=O.[SiH4] → CCO[SiH3]: 148 ± 1, -170 ± 1
C=C(C)C(C)=O.c1cc[nH]c1 → C=C(CC1CC=CN1)C(C)=O: 151 ± 3, 2 ± 3
C#CC(Cl)CN.ClC1=CSC1 → C=C([C@H]1SC=C1Cl)[C@H](Cl)CN: 153 ± 3, -170 ± 3
CC(=O)C(C)=O.c1cc[nH]c1 → CC(=O)[C@](C)(O)[C@@H]1C=CN=C1: 156 ± 3, 6 ± 3
CC(=O)CCO.O=CO → C=C(CCO)OC(O)O: 181 ± 2, 63 ± 2
CC(=O)c1ccncc1.[SiH4] → CC(=O)C1=CC([SiH3])N=CC1: 182 ± 3, -2 ± 3
C1=CCC=C1.O=CCF → FCCOC1C=CC=C1: 184 ± 3, -9 ± 3
NCC=O.P → NCC(O)P: 184 ± 1, -59 ± 1
CC(=O)CN.c1ccoc1 → C=C(CN)OC1CC=CO1: 212 ± 3, 51 ± 3
C#CCC=O.c1c[nH]cn1 → O=CC/C=C/C1C=NC=N1: 220 ± 3, -86 ± 3
C=COC.O=CC[SiH3] → COCC[SiH2]CC=O: 226 ± 2, -114 ± 2
CC(=O)c1ccncc1.F → CC(=O)[C@H]1C=CN=C[C@@H]1F: 283 ± 3, 100 ± 3
CC(=O)C1CC1.c1ccoc1 → CC(=O)[C@H]1C[C@H]1[C@@H]1C=CCO1: 289 ± 2, -18 ± 2
C=CC=C.O=CCC(F)(F)F → C=CC(=C)C(O)CC(F)(F)F: 304 ± 3, -73 ± 3
CC(=O)C(F)(F)F.Oc1ccccc1 → C[C@](O)([C@@H]1C=C=CC=C1O)C(F)(F)F: 401 ± 4, 241 ± 4